Computed reactions, easiest found (electronic energies, gas phase; reactants and products apart; closed-shell steps only)

{"reactant": "C=C(F)N(C(=O)CC)C(C)O", "reactions_kcal_mol": [{"product": "CC=O.CCC(=O)/N=C(/C)F", "barrier": 38.0, "reaction_energy": 9.2, "error": 0.8, "type": "loss of acetaldehyde"}, {"product": "C=C(F)/N=C(\\O)CC.CC=O", "barrier": 44.8, "reaction_energy": 22.6, "error": 0.8, "type": "loss of acetaldehyde"}, {"product": "C/C=C([O-])\\[N+](=C(/C)F)C(C)O", "barrier": 55.7, "reaction_energy": 34.6, "error": 0.8, "type": "[1,5] hydrogen shift"}, {"product": "CCC(=O)C/C(F)=N/C(C)O", "barrier": 56.2, "reaction_energy": 2.7, "error": 0.8, "type": "[1,3] shift of a group"}, {"product": "C=C(F)NC(=O)CC.CC=O", "barrier": 58.9, "reaction_energy": 13.1, "error": 0.8, "type": "loss of acetaldehyde"}, {"product": "C=CO.CCC(=O)/N=C(\\C)F", "barrier": 60.1, "reaction_energy": 18.6, "error": 0.8}, {"product": "CCC(=O)N1[C@H](C)O[C@]1(C)F", "barrier": 68.6, "reaction_energy": -4.1, "error": 0.8}, {"product": "C/C(F)=N/C(C)O.CC=C=O", "barrier": 71.7, "reaction_energy": 28.0, "error": 0.8}, {"product": "C.C=C(F)N(C=O)C(=O)CC", "barrier": 90.5, "reaction_energy": 8.2, "error": 0.8, "type": "loss of methane"}]}
{"reactant": "NN1C[C@H]2OC[C@@H](O1)N2O", "reactions_kcal_mol": [{"product": "N=NC[C@H]1OC[C@@H](O)N1O", "barrier": 38.2, "reaction_energy": -20.9, "error": 0.7}, {"product": "NN1CC2OCC(O1)[NH+]2[O-]", "barrier": 50.2, "reaction_energy": 19.9, "error": 0.7, "type": "[1,2] hydrogen shift"}, {"product": "N/N=C/[C@H]1OC[C@@H](O)N1O", "barrier": 50.7, "reaction_energy": -24.8, "error": 2.1}, {"product": "NN1COC(N(O)C=O)C1", "barrier": 51.7, "reaction_energy": -31.3, "error": 2.1}, {"product": "NN1CN2[C@@H](CO[C@H]2O)O1", "barrier": 69.7, "reaction_energy": -37.7, "error": 0.7}, {"product": "NN1CC2=NC(CO2)O1.O", "barrier": 83.4, "reaction_energy": 17.4, "error": 0.7, "type": "loss of water"}]}
{"reactant": "C=C/C(P)=C(/C)C(O)=S", "reactions_kcal_mol": [{"product": "C=C/C(P)=C(/C)C(=O)S", "barrier": 30.7, "reaction_energy": -2.1, "error": 0.6, "type": "[1,3] hydrogen shift"}, {"product": "C[C@]12S[C@@]1(O)CC=C2P", "barrier": 35.4, "reaction_energy": -7.8, "error": 2.1}, {"product": "CC1=C(P)CCSC1=O", "barrier": 56.6, "reaction_energy": -24.4, "error": 0.6}]}
{"reactant": "CC(C)(C)C#[N+][O-]", "reactions_kcal_mol": [{"product": "C=C(C)C.[C-]#[N+]O", "barrier": 57.6, "reaction_energy": 42.6, "error": 0.5}, {"product": "CC1(C)C/C1=N\\O", "barrier": 63.2, "reaction_energy": 13.3, "error": 0.5}]}
{"reactant": "CC(C)C#CN.CC1CC(=S)C1", "reactions_kcal_mol": [{"product": "CC(C)C#CNC(=S)CC(C)C", "barrier": 63.9, "reaction_energy": -37.7, "error": 0.8}]}
{"reactant": "C=CC1(O)CCNCN1", "reactions_kcal_mol": [{"product": "C=CC(=O)CCNCN", "barrier": 43.0, "reaction_energy": 4.4, "error": 0.6}, {"product": "C=C=C1CCNCN1.O", "barrier": 57.4, "reaction_energy": 27.5, "error": 0.7, "type": "loss of water"}, {"product": "C=CC(O)(CCN)N=C", "barrier": 63.0, "reaction_energy": 15.5, "error": 0.7}, {"product": "C=CC(N)(O)CCN=C", "barrier": 64.4, "reaction_energy": 8.4, "error": 0.6}, {"product": "C=[C-]C1(O)CCNC[NH2+]1", "barrier": 71.7, "reaction_energy": 68.1, "error": 0.6, "type": "[1,3] hydrogen shift"}, {"product": "C[C@H]1N2CC[C@]1(O)NC2", "barrier": 75.5, "reaction_energy": -4.2, "error": 0.6}]}
{"reactant": "C/C=N/C(N)(CC)SN", "reactions_kcal_mol": [{"product": "CC/N=C(\\N)CC.N=S", "barrier": 43.5, "reaction_energy": 33.3, "error": 0.6}, {"product": "CC[C@]1(N)N[C@H](C)NS1", "barrier": 48.8, "reaction_energy": -10.8, "error": 0.6}]}
{"reactant": "FC1=C(Cl)OSCS1", "reactions_kcal_mol": [{"product": "C=S.O=C(Cl)C(F)=S", "barrier": 17.8, "reaction_energy": 3.2, "error": 0.6, "type": "retro-[4+2] cycloaddition"}, {"product": "O=C(Cl)C1(F)SCS1", "barrier": 23.9, "reaction_energy": -26.5, "error": 2.1, "type": "[1,3] shift of a group"}, {"product": "O=C(Cl)C(F)SC=S", "barrier": 38.3, "reaction_energy": -24.5, "error": 0.6}, {"product": "O/C(Cl)=C(/F)SC=S", "barrier": 39.6, "reaction_energy": -8.8, "error": 2.1}]}
{"reactant": "NC1(O)CNC1.[C-]#[N+]C(=O)C=N", "reactions_kcal_mol": [{"product": "N=CC(=O)OC1(N)CNC1.[C-]#[NH+]", "barrier": 31.3, "reaction_energy": -14.5, "error": 0.8}, {"product": "C=N.[C-]#[N+]C(=O)NC1(O)CNC1", "barrier": 68.0, "reaction_energy": -10.1, "error": 0.8}]}
{"reactant": "CCC1(C)C[SiH2]C1", "reactions_kcal_mol": [{"product": "C=C(C)CC.C=[SiH2]", "barrier": 63.6, "reaction_energy": 47.8, "error": 0.5, "type": "retro-[2+2] cycloaddition"}, {"product": "CC1(C)CC[SiH2]C1", "barrier": 78.6, "reaction_energy": -16.9, "error": 0.6}, {"product": "CC1[SiH2]CC1(C)C", "barrier": 93.8, "reaction_energy": 0.4, "error": 0.5}]}
{"reactant": "C=C=C1[C@H](C)[C@@]1(F)CCC=O", "reactions_kcal_mol": [{"product": "C=C1/C(=C/C)C1(F)CCC=O", "barrier": 44.9, "reaction_energy": -2.2, "error": 2.1, "type": "[1,3] shift of a group"}, {"product": "C=C1/C(=C(\\F)CCC=O)C1C", "barrier": 46.4, "reaction_energy": -3.0, "error": 2.1, "type": "[1,3] shift of a group"}, {"product": "C=C1OCCCC2(F)C(C)=C12", "barrier": 50.5, "reaction_energy": -8.1, "error": 0.8}]}
{"reactant": "CC(C)C#CN(C)P", "reactions_kcal_mol": [{"product": "CC(C)/C=[C-]/[N+](C)=P", "barrier": 42.8, "reaction_energy": 15.0, "error": 0.6, "type": "[1,4] hydrogen shift"}, {"product": "CN=C=C(P)C(C)C", "barrier": 53.7, "reaction_energy": -14.8, "error": 0.6, "type": "[1,3] shift of a group"}]}